Calculated reaction path (gas phase, no zero-point energy; machine-learned potential, ±3 kJ/mol)

C=CCSN(C)/C=N/N → C/N=C/NN.C=CC=S

Reactant (Å):
C 0.138 3.214 0.492
C -0.002 1.890 0.546
C -1.282 1.170 0.290
S -1.291 0.198 -1.248
N 0.074 -0.783 -1.110
C 1.296 -0.367 -1.784
C 0.157 -1.744 -0.134
N -0.750 -1.920 0.747
N -0.443 -3.078 1.553
H 1.090 3.685 0.689
H -0.697 3.859 0.253
H 0.851 1.271 0.802
H -1.527 0.487 1.101
H -2.105 1.871 0.147
H 1.784 0.465 -1.274
H 1.983 -1.211 -1.824
H 1.058 -0.061 -2.799
H 1.056 -2.360 -0.163
H -0.912 -3.865 1.118
H -0.943 -2.929 2.420

Transition state (Å), 129 kJ/mol above it:
C -0.545 2.813 1.603
C -0.191 2.007 0.591
C -1.079 1.120 -0.154
S -0.632 0.628 -1.734
N 0.324 -0.880 -1.463
C 1.469 -1.013 -2.349
C 0.280 -1.569 -0.340
N -0.705 -1.404 0.521
N -0.469 -2.055 1.766
H 0.190 3.416 2.117
H -1.575 2.900 1.921
H 0.856 1.970 0.301
H -1.053 -0.266 0.422
H -2.149 1.280 -0.062
H 2.190 -0.218 -2.174
H 1.937 -1.982 -2.186
H 1.128 -0.957 -3.381
H 1.088 -2.258 -0.104
H -1.368 -2.387 2.091
H -0.163 -1.354 2.432

Product (Å), at +22 kJ/mol:
C -0.157 4.375 2.050
C 0.078 3.457 1.101
C -0.679 2.225 1.037
S -0.485 1.084 -0.103
N 0.540 -2.026 -2.015
C 1.947 -2.241 -2.284
C 0.111 -2.424 -0.892
N -1.231 -2.363 -0.568
N -1.489 -2.180 0.810
H 0.400 5.299 2.093
H -0.920 4.214 2.800
H 0.838 3.608 0.345
H -1.746 -1.760 -1.195
H -1.426 2.095 1.819
H 2.411 -1.291 -2.545
H 2.486 -2.673 -1.432
H 2.061 -2.905 -3.140
H 0.720 -2.876 -0.107
H -2.363 -2.633 1.030
H -1.562 -1.189 1.016

Bond lengths, start to saddle to product (Å; atoms in order): C3–H13 1.09, 1.50, 4.69; S4–N5 1.69, 1.81, 3.79; N8–H13 2.55, 1.19, 1.01